Computed reactions, easiest found (gas phase, electronic energies; reactants and products apart; closed-shell steps only)

product, barrier, reaction energy (kcal/mol)

Reactions of C[C@](S)(N=S)[C@@]1(O)CCO1
C/C(S)=N/S.O=C1CCO1	21.4 ± 2.1	-20.5 ± 2.1
C/C(S)=N\S.O=C1CCO1	23.9 ± 2.1	-19.1 ± 2.1
C/C(S)=[N+](\[S-])C1(O)CCO1	27.6 ± 2.2	-8.8 ± 2.1
C[C@]([S-])([NH+]=S)[C@@]1(O)CCO1	29.7 ± 2.1	7.3 ± 2.1
C[C@]1([C@@]2(O)CCO2)SN1S	35.0 ± 2.1	3.5 ± 2.1
CC(S)(N=S)C(=O)CCO	43.8 ± 2.1	-8.8 ± 2.1
C=C(O)C(C)(S)N=S.C=O	57.8 ± 2.1	21.9 ± 2.1
C[C@]1(N=S)OCC[C@]1(O)S	59.5 ± 2.1	-9.8 ± 2.1
CCOC(=O)C(C)(S)N=S	79.0 ± 2.1	-19.4 ± 2.1

Reactions of CC1(C=O)C=N1.N=CC(=S)Cl
CC1(C(=O)S/C(Cl)=C\N)C=N1	30.4 ± 2.1	-29.5 ± 0.8
C[C@]1([C@H]2NC=C(Cl)SO2)C=N1	30.9 ± 0.8	-8.4 ± 0.8

Reactions of C[C@H](N)[C@H](C)SO
CC(=S)C(C)N.O	61.4 ± 0.5	1.0 ± 0.5
C=CC(C)SO.N	74.1 ± 0.5	18.1 ± 0.5
C.CC(C=N)SO	88.1 ± 2.1	19.8 ± 0.5

Reactions of NC1(C#CCl)CO1
N=C(C#CCl)CO	30.1 ± 0.5	-17.5 ± 0.5
NC(C#CCl)C=O	37.0 ± 0.5	-15.6 ± 0.5
NC1=C=C(Cl)OC1	38.7 ± 0.5	-11.7 ± 0.5